Calculated start, saddle point and product (electronic energies, gas phase; ±2 kJ/mol)

CC#C/C(N)=N\N → CC=C=C(N)N=N ([1,5] hydrogen shift)

Start (Å)
C -0.614 -2.506 1.013
C -0.411 -1.125 0.590
C -0.251 0.025 0.256
C 0.007 1.361 -0.197
N -0.766 2.378 0.371
N 0.843 1.650 -1.125
N 1.559 0.600 -1.688
H -0.779 -2.554 2.088
H -1.481 -2.936 0.515
H 0.257 -3.111 0.773
H -0.389 3.287 0.145
H -0.904 2.266 1.363
H 1.044 -0.276 -1.674
H 1.779 0.857 -2.637

Saddle point (Å), 169 kJ/mol above the start
C -0.205 -2.410 0.531
C -0.253 -0.998 0.070
C -0.594 0.150 0.561
C -0.168 1.412 0.093
N -0.729 2.601 0.511
N 0.654 1.413 -0.932
N 1.317 0.373 -1.347
H -0.347 -2.475 1.606
H -0.980 -2.997 0.039
H 0.755 -2.854 0.271
H -0.201 3.419 0.253
H -1.029 2.595 1.469
H 0.310 -0.748 -0.963
H 1.358 0.440 -2.366

Product (Å), 66 kJ/mol from the start
C -0.205 -2.298 0.745
C -0.650 -1.297 -0.281
C -0.392 -0.017 -0.234
C -0.101 1.267 -0.236
N -0.915 2.304 0.242
N 1.106 1.804 -0.800
N 1.848 0.966 -1.348
H 0.362 -1.819 1.539
H -1.064 -2.809 1.183
H 0.422 -3.059 0.279
H -0.364 3.068 0.603
H -1.598 1.993 0.912
H -1.220 -1.680 -1.124
H 2.661 1.493 -1.683

Bond lengths, start to saddle to product (Å; atoms in order): N7–H13 1.02, 1.56, 4.06; C2–H13 2.82, 1.20, 1.09


COCPC(C)(C)N → C=PC(C)(C)N.CO (loss of methanol)

Start (Å)
C -1.887 0.454 2.675
O -1.404 -0.245 1.548
C -1.690 0.456 0.355
P -1.049 -0.370 -1.159
C 0.801 -0.129 -1.026
C 1.442 -0.991 -2.115
C 1.400 -0.484 0.327
N 1.003 1.308 -1.245
H -1.444 1.453 2.737
H -2.976 0.555 2.640
H -1.607 -0.117 3.555
H -1.247 1.460 0.372
H -2.773 0.572 0.238
H -1.112 -1.696 -0.676
H 1.055 -0.727 -3.100
H 2.523 -0.835 -2.116
H 1.254 -2.052 -1.948
H 0.988 0.139 1.115
H 2.485 -0.340 0.291
H 1.203 -1.524 0.578
H 1.983 1.535 -1.121
H 0.760 1.556 -2.197

Saddle point (Å), 216 kJ/mol above the start
C -2.480 -0.138 2.385
O -1.246 -0.031 1.648
C -1.304 0.938 0.396
P -0.979 -0.255 -0.942
C 0.900 -0.062 -1.028
C 1.375 -1.022 -2.121
C 1.633 -0.383 0.270
N 1.191 1.343 -1.347
H -2.678 0.821 2.852
H -3.291 -0.408 1.709
H -2.342 -0.904 3.141
H -0.543 1.689 0.584
H -2.310 1.350 0.419
H -1.116 -0.844 0.879
H 0.909 -0.779 -3.076
H 2.460 -0.948 -2.235
H 1.128 -2.056 -1.875
H 1.307 0.267 1.081
H 2.710 -0.235 0.136
H 1.468 -1.419 0.563
H 2.189 1.455 -1.501
H 0.727 1.597 -2.211

Product (Å), 26 kJ/mol from the start
C -1.330 1.007 2.561
O 0.007 1.354 2.272
C -1.993 0.628 -0.950
P -1.276 -0.835 -1.257
C 0.546 -0.569 -0.888
C 1.309 -0.977 -2.152
C 0.924 -1.502 0.261
N 0.849 0.801 -0.471
H -1.475 1.136 3.631
H -2.046 1.648 2.039
H -1.554 -0.032 2.305
H -1.480 1.507 -0.581
H -3.060 0.720 -1.107
H 0.169 1.215 1.326
H 1.082 -0.306 -2.982
H 2.384 -0.941 -1.960
H 1.053 -1.992 -2.459
H 0.411 -1.221 1.179
H 2.000 -1.443 0.440
H 0.679 -2.535 0.019
H 1.843 0.866 -0.271
H 0.669 1.447 -1.231

Bond lengths, start to saddle to product (Å; atoms in order): O2–C3 1.41, 1.58, 3.86; P4–H14 1.41, 1.92, 3.60; O2–H14 2.67, 1.13, 0.97